Lowest calculated barriers found (electronic energies, gas phase; relative to the pair in contact; products in contact; from a machine-learned potential)

{
 "reactant": "C=C[O-].N#Cc1ccc(C2CO2)cc1",
 "reactions_kcal_mol": [
  {
   "product": "C=COCC([O-])c1ccc(C#N)cc1",
   "reaction_energy": -9.5,
   "barrier": 13.6,
   "error": 1.0
  },
  {
   "product": "C=COC(C[O-])c1ccc(C#N)cc1",
   "reaction_energy": -3.5,
   "barrier": 17.4,
   "error": 1.0
  },
  {
   "product": "C=COCO[CH-]c1ccc(C#N)cc1",
   "reaction_energy": 2.9,
   "barrier": 50.1,
   "error": 1.0
  },
  {
   "product": "C=C([O-])c1ccc(C#N)cc1.C=CO",
   "reaction_energy": -26.5,
   "barrier": 52.2,
   "error": 2.2
  }
 ]
}

{
 "reactant": "C=C[O-].CP(C)C1CO1",
 "reactions_kcal_mol": [
  {
   "product": "C=COCC([O-])P(C)C",
   "reaction_energy": -9.0,
   "barrier": 13.8,
   "error": 0.6
  },
  {
   "product": "C=CO.CP(C)/C=C/[O-]",
   "reaction_energy": -37.8,
   "barrier": 47.5,
   "error": 2.1
  }
 ]
}

{
 "reactant": "C=C[O-].CC(=O)C1CO1",
 "reactions_kcal_mol": [
  {
   "product": "C=C([O-])C1CO1.C=CO",
   "reaction_energy": 7.3,
   "barrier": 9.7,
   "error": 0.4,
   "type": "hydrogen transfer between molecules"
  },
  {
   "product": "C=COCC([O-])C(C)=O",
   "reaction_energy": -6.0,
   "barrier": 17.4,
   "error": 0.4
  },
  {
   "product": "C=COC(C[O-])C(C)=O",
   "reaction_energy": -1.8,
   "barrier": 18.1,
   "error": 0.5
  },
  {
   "product": "C/C([O-])=C\\C=O.C=CO",
   "reaction_energy": -43.9,
   "barrier": 46.2,
   "error": 2.1
  },
  {
   "product": "C=COCO/C=C(\\C)[O-]",
   "reaction_energy": 6.4,
   "barrier": 52.1,
   "error": 0.4
  }
 ]
}

{
 "reactant": "CC(=O)[O-].FC(F)(F)OC1CO1",
 "reactions_kcal_mol": [
  {
   "product": "CC(=O)OCC=O.[O-]C(F)(F)F",
   "reaction_energy": -34.7,
   "barrier": 10.7,
   "error": 0.9
  },
  {
   "product": "CC(=O)OC(C[O-])OC(F)(F)F",
   "reaction_energy": 4.9,
   "barrier": 24.2,
   "error": 0.8
  },
  {
   "product": "CC(=O)OC1CO1.[O-]C(F)(F)F",
   "reaction_energy": -8.8,
   "barrier": 26.0,
   "error": 0.9,
   "type": "substitution at carbon"
  },
  {
   "product": "C=C([O-])OC(F)(F)F.CC(=O)O",
   "reaction_energy": -28.9,
   "barrier": 49.5,
   "error": 2.2
  },
  {
   "product": "C=C=O.CC(=O)O.[O-]C(F)(F)F",
   "reaction_energy": -27.4,
   "barrier": 50.5,
   "error": 2.2,
   "type": "loss of ketene"
  }
 ]
}

{
 "reactant": "CC(=O)OC1CO1.CC(=O)[O-]",
 "reactions_kcal_mol": [
  {
   "product": "CC(=O)OCC=O.CC(=O)[O-]",
   "reaction_energy": -25.0,
   "barrier": 9.8,
   "error": 0.5
  },
  {
   "product": "C=C([O-])O[C@@](C)(O)O[C@H]1CO1",
   "reaction_energy": 22.6,
   "barrier": 33.5,
   "error": 0.5,
   "type": "addition"
  },
  {
   "product": "CC(=O)COC=O.CC(=O)[O-]",
   "reaction_energy": -25.4,
   "barrier": 75.2,
   "error": 0.5
  }
 ]
}

{
 "reactant": "C1CO1.CC#[O+]",
 "reactions_kcal_mol": [
  {
   "product": "CC1=[O+]COC1",
   "reaction_energy": -43.4,
   "barrier": 25.9,
   "error": 0.2
  },
  {
   "product": "C=[O+]CC(C)=O",
   "reaction_energy": -17.2,
   "barrier": 26.4,
   "error": 0.2
  }
 ]
}

{
 "reactant": "CC#[O+].FC(F)C1CO1",
 "reactions_kcal_mol": [
  {
   "product": "CC1=[O+]CC(C(F)F)O1",
   "reaction_energy": -43.2,
   "barrier": 23.7,
   "error": 0.6
  },
  {
   "product": "CC(=[OH+])O/C=C\\C(F)F",
   "reaction_energy": -26.2,
   "barrier": 26.4,
   "error": 0.7
  },
  {
   "product": "CC(=O)F.F[CH+]C1CO1",
   "reaction_energy": 20.9,
   "barrier": 28.1,
   "error": 0.6,
   "type": "halogen transfer"
  },
  {
   "product": "CC1=[O+]C(C(F)F)OC1",
   "reaction_energy": -21.2,
   "barrier": 50.0,
   "error": 0.6
  }
 ]
}

{
 "reactant": "CN(C)C1CO1.[NH4+]",
 "reactions_kcal_mol": [
  {
   "product": "C[NH+](C)C1CO1.N",
   "reaction_energy": -8.8,
   "barrier": 1.9,
   "error": 0.5,
   "type": "hydrogen transfer between molecules"
  }
 ]
}